Calculated reactions, lowest barriers found (gas phase, electronic energies; reactants and products apart; closed-shell steps only; ±0.7 kcal/mol)

CC([SiH3])NN.SCS

| product | barrier (kcal/mol) | reaction energy (kcal/mol) | kind |
|---|---|---|---|
| CCNN.[SiH3]SCS | 53 | -18 |  |

* * *

O=C1ONC2=NC12

| product | barrier (kcal/mol) | reaction energy (kcal/mol) | kind |
|---|---|---|---|
| N=C1C=N1.O=C=O | 16 | -65 | retro-[4+2] cycloaddition |
| N=C1N=CC(=O)O1 | 17 | -101 |  |

* * *

CNSC=O.O=C1CNC1Cl

| product | barrier (kcal/mol) | reaction energy (kcal/mol) | kind |
|---|---|---|---|
| CNS.O=CN1CC(=O)C1Cl | 34 | -3 |  |
| CNC(Cl)C(=O)N(C)SC=O | 50 | -37 |  |

* * *

C=C(C#N)[Si-]=[SH+].S[C@@H]1C[C@@H](Cl)N1

| product | barrier (kcal/mol) | reaction energy (kcal/mol) | kind |
|---|---|---|---|
| C=C(C#N)/[Si](S)=[N+]1/[CH-]CC1S.Cl | 20 | -7 |  |